Retro-[2+2] cycloaddition: 6 computed examples (electronic energies, gas phase; products apart; closed-shell steps only; from a machine-learned potential, ±0.5 kcal/mol)

reaction energy in kcal/mol
C[C@@H]1CO[C@]1(C)N → C/C=C(/C)N.C=O: 16.1
CO[C@@H]1C(=C=C=S)O[C@H]1C → CC=O.COC=C=C=C=S: 23.3
C[C@@H]1N=C([C@@H](C)Br)S1 → CC(Br)C#N.CC=S: 14.0
C=C(OC)C1(C)COC1 → C=C(C)C(=C)OC.C=O: 6.6
C=C1OC(=N)C1C → C=C=CC.N=C=O: 8.9
C[C@@H]1C[C@@](Br)(C(=O)F)O1 → C=C(Br)C(=O)F.CC=O: 9.4